Isomers by computed energy, kcal/mol (electronic energies, gas phase; best shapes found; from a machine-learned potential, ±0.5 kcal/mol)

C/C=C/C#CC=S < C=CC=C=C1CS1 < CC1C=C1C1=CS1 < CC1C2=C1C2=CS
0.0, 9.7, 50.1, 72.3

---

C[Si](C)(C)n1nccn1 < C[Si](C)(C)n1ccnn1 < C[Si](C)(C)C1C=NN=N1
0.0, 3.6, 37.5

---

C=C([SiH2]O)C(C)=O < C=C(O)C(=C)[SiH2]O < CC1=C([SiH2]O)CO1 < CC(=O)C1(C)O[SiH2]1
0.0, 13.5, 23.4, 30.3

---

CCCC=C1C=CC=C1 < C1=CCC(C2CCC2)=C1 < C1=CC(C2CCC2)C=C1
0.0, 9.3, 11.6

---

C[C@H]1C(=O)C[C@@H](C)C1=O < C[C@H]1C(=O)[C@@H](C)[C@H]2O[C@H]21 < CC1=C(O)[C@H](C)[C@@H]2O[C@H]12 < CC[C@H]1O[C@H]1C(C)=C=O
0.0, 22.5, 35.3, 48.0

---

FCC1=CC=CC1 < FCC1C=CC=C1 < F[C@H]1C=C[C@H]2C[C@@H]12
0.0, 1.4, 10.1